Reactions found by calculation (gas phase, electronic energies; reactants and products apart; closed-shell steps only)

CCC(C)[SiH3:2].SC#[CH:1]>>CCC(C)[SiH2:2][CH2:1][C]S
broken Si2–H3; formed C1–Si2, C1–H3
activation energy 1.60 ± 0.02 eV, ΔE = -0.29 ± 0.02 eV

CCC(C)[SiH3:3].S[C:2]#[CH:1]>>CCC(C)[SiH2:3]/[CH:1]=[CH:2]/S
broken Si3–H4; formed C1–Si3, C2–H4
activation energy 2.15 ± 0.02 eV, ΔE = -2.10 ± 0.02 eV

CCC([SiH3])[CH3:3].S[C:2]#[CH:1]>>CCC([SiH3])[CH2:3][C:2](S)=[CH2:1]
broken C3–H4; formed C1–H4, C2–C3
activation energy 3.33 ± 0.09 eV, ΔE = -1.75 ± 0.02 eV

C[N:2](CN[SiH2:3]O)[CH3:1]>>C[N+:2]1([CH2-:1])CN[SiH:3]1O.[H:4][H:5]
broken C1–H4, Si3–H5; formed N2–Si3, H4–H5
activation energy 3.43 ± 0.02 eV, ΔE = 3.24 ± 0.02 eV

CN(C)[CH2:1]N[SiH2:2]O>>CN(C)[C@H:1]1N[Si@H:2]1O.[H:3][H:4]
broken C1–H3, Si2–H4; formed C1–Si2, H3–H4
activation energy 3.97 ± 0.02 eV, ΔE = 2.17 ± 0.02 eV

C=C1O[C:3]1=[CH2:4].CN1N(C)[CH:1]1[F:2]>>C=C1O[C:3]1([F:2])[CH2:4][CH:1]1N(C)N1C
broken C1–F2; formed C1–C4, F2–C3
activation energy 3.48 ± 0.04 eV, ΔE = -1.46 ± 0.03 eV

C=NN1NO[C:3]1=[O:4].S=CC1C([CH3:1])=[CH:2]1>>C=NN1NO[C@@:3]1([C@@H:2]1C(=[CH2:1])[C@H]1C=S)[OH:4]
broken C1–H5; formed C2–C3, H5–O4
activation energy 1.85 ± 0.04 eV, ΔE = -0.51 ± 0.04 eV

BCC(F)[C:1]#[CH:2].C[C@@H]1[C@@H]2[C@H]([OH:3])N21>>BC[C@@H](F)[C:1](=[CH2:2])[O:3][C@H]1[C@H]2[C@@H](C)N21
broken O3–H4; formed C1–O3, C2–H4
activation energy 2.41 ± 0.04 eV, ΔE = -1.26 ± 0.04 eV

CCNC[SH:1].CN(F)[C:2](F)=[O:3]>>CCNC[S:1][C:2](F)(N(C)F)[OH:3]
broken S1–H4; formed S1–C2, H4–O3
activation energy 1.71 ± 0.04 eV, ΔE = -0.18 ± 0.03 eV

CCNC[SH:1].CN(F)[C:2](=O)[F:3]>>CCNC[S:1][C:2](=O)N(C)F.[FH:3]
broken S1–H4, C2–F3; formed S1–C2, H4–F3
activation energy 1.82 ± 0.03 eV, ΔE = -0.29 ± 0.03 eV

N1=N[C@@H:2]2[O:3][C@@H:4]2[CH2:1]1>>N(/N=[CH:2]\[CH:4]=[O:3])=[CH2:1]
broken C1–C4, C2–O3
activation energy 1.86 ± 0.09 eV, ΔE = -0.32 ± 0.02 eV

N1=N[C@@H:2]2O[C@@H:3]2[CH2:1]1>>N1=[CH:1][CH2:3]O[CH:2]=N1
broken C1–H4, C2–C3; formed C3–H4
activation energy 2.46 ± 0.02 eV, ΔE = -0.63 ± 0.02 eV

N1=[N:2][CH2:1][C@H:4]2O[C@@H:3]12>>N1=[CH:3]O[CH:4]=[CH:1][NH:2]1
broken C1–H5, C3–C4; formed N2–H5
activation energy 2.48 ± 0.02 eV, ΔE = -0.59 ± 0.02 eV

N1=N[CH2:1][C@@H:3]2[C@H]1[O:2]2>>N1=N[CH:1]=[CH:3]C1[OH:2]
broken C1–H4, O2–C3; formed O2–H4
activation energy 2.61 ± 0.02 eV, ΔE = -0.60 ± 0.02 eV

N1=N[C@H:2]2[C@@H]([CH2:1]1)[O:3]2>>N1=[CH:1]C([OH:3])[CH:2]=N1
broken C1–H4, C2–O3; formed O3–H4
activation energy 2.70 ± 0.09 eV, ΔE = -0.63 ± 0.02 eV

C[C@:1]1(N=O)C(=[O:2])[C@:3]1(C=N)[OH:4]>>C/[C:1](N=O)=C(\[OH:2])[C:3](C=N)=[O:4]
broken C1–C3, O4–H5; formed O2–H5
activation energy 0.51 ± 0.03 eV, ΔE = -1.40 ± 0.03 eV

C[C@@:1]1(N=[O:2])[C@](O)(C=N)[C:3]1=O>>C[C:1]1=N[O:2][C:3](=O)C1(O)C=N
broken C1–C3; formed O2–C3
activation energy 0.79 ± 0.03 eV, ΔE = -2.82 ± 0.03 eV